Calculated reactions, lowest barriers found (gas phase, electronic energies; relative to separate molecules; machine-learned potential, ±0.8 kcal/mol)

**C=CC(S)=C=N.CC1=C(N)OC1**
  C[C@@]12CO[C@]1(N)CC=C(S)C2=N   ΔE = -62.0 kcal/mol; barrier 17.5 kcal/mol
  C=C[C@@H](S)C(=N)[C@@]1(C)COC1=N   ΔE = -47.6 kcal/mol; barrier 19.4 kcal/mol
  C[C@@]12CC=C(S)C(=N)[C@]1(N)OC2   ΔE = -61.7 kcal/mol; barrier 19.5 kcal/mol
  C=C[C@@](S)(C=N)[C@]1(C)COC1=N   ΔE = -44.4 kcal/mol; barrier 29.6 kcal/mol
  C=C1CO[C@@]1(N)[C@@H](C)C(S)=C=N   ΔE = -25.4 kcal/mol; barrier 36.7 kcal/mol